Sigmatropic shift: 6 computed examples (gas phase, electronic energies; closed-shell steps only; machine-learned potential)

(barrier, reaction energy; kJ/mol)
C=Cc1ccc(Br)o1 → O=C(Br)C1C=C=CC1: 347 ± 2, 229 ± 9
CS(=O)c1ccc([SiH3])o1 → C[S+]1[C-]=CC(C(=O)[SiH3])O1: 391 ± 3, 220 ± 3
C=Cc1ccc(S(C)(=O)=O)o1 → C=CC(=O)C1C=C=S(C)(=O)O1: 404 ± 3, 253 ± 3
C=Cc1ccc(P(C)(C)=O)o1 → C=CC(=O)C1C=C=P(C)(C)O1: 413 ± 9, 256 ± 3
COP(=O)(OC)c1ccc(SC)o1 → COP1(OC)=C=CC(C(=O)SC)O1: 417 ± 9, 222 ± 4
NC(=O)c1ccco1 → NC1=C=CC(C=O)O1: 446 ± 9, 285 ± 2